Computed reactions, easiest found (gas phase, no zero-point energy; reactants and products apart; from a machine-learned potential)

{"reactant": "CCCC1=C(Br)OCC1", "reactions_kj_mol": [{"product": "CCCC1(C(=O)Br)CC1", "barrier": 212, "reaction_energy": -32, "error": 9, "type": "[1,3] shift of a group"}, {"product": "C=C.C=C1CCOC1Br", "barrier": 260, "reaction_energy": 105, "error": 3, "type": "loss of ethylene"}, {"product": "CCCC1C[CH-][O+]=C1Br", "barrier": 299, "reaction_energy": 198, "error": 9, "type": "hydrogen shift"}, {"product": "CCCC1=C(Br)[OH+]C[CH-]1", "barrier": 352, "reaction_energy": 284, "error": 3, "type": "hydrogen shift"}]}

* * *

{"reactant": "Cc1ososc1C.N#CN1CC1F", "reactions_kj_mol": [{"product": "C=C1OSOS[C@]1(C)C(=N)N1C[C@@H]1F", "barrier": 164, "reaction_energy": -45, "error": 4, "type": "addition"}, {"product": "C=C1SOSO[C@]1(C)/N=C/N1C[C@H]1F", "barrier": 182, "reaction_energy": -48, "error": 4, "type": "addition"}, {"product": "C=C1OSOS[C@]1(C)/N=C/N1C[C@@H]1F", "barrier": 202, "reaction_energy": -37, "error": 4, "type": "addition"}]}